Calculated start, saddle point and product (electronic energies, gas phase; machine-learned potential, ±0.6 kcal/mol)

N=NC(N)C1(S)CC1 → NC(N=[NH2+])C1([S-])CC1 ([1,5] hydrogen shift)

17
reactant, positions in Å
N -2.08 -0.67 -1.86
N -1.67 0.04 -0.94
C -0.18 0.22 -0.81
N 0.56 -0.56 -1.76
C 0.15 -0.04 0.64
S 0.07 -1.74 1.15
C -0.18 1.04 1.63
C 1.25 0.77 1.27
H -1.26 -1.02 -2.41
H -0.03 1.29 -1.02
H 0.92 -1.41 -1.34
H 1.30 -0.05 -2.20
H -1.26 -1.88 1.04
H -0.52 0.73 2.60
H -0.65 1.93 1.23
H 1.77 1.48 0.64
H 1.87 0.28 2.01

17
transition state, 35.5 kcal/mol above the reactant
N -1.77 -1.13 -1.07
N -1.60 0.13 -0.90
C -0.16 0.41 -0.88
N 0.61 -0.34 -1.82
C 0.08 -0.05 0.58
S -0.21 -1.76 0.90
C -0.17 0.98 1.65
C 1.24 0.64 1.28
H -0.97 -1.56 -1.55
H -0.02 1.49 -0.96
H 1.32 -0.91 -1.37
H 1.04 0.23 -2.53
H -1.81 -1.67 -0.04
H -0.55 0.60 2.59
H -0.57 1.93 1.33
H 1.80 1.36 0.70
H 1.82 0.05 1.97

17
product, 21.3 kcal/mol relative to the reactant
N -1.71 -1.19 -0.86
N -1.61 0.09 -0.81
C -0.19 0.38 -0.82
N 0.55 -0.40 -1.79
C 0.20 -0.04 0.63
S -0.00 -1.76 0.93
C -0.04 0.99 1.70
C 1.36 0.74 1.22
H -1.01 -1.72 -1.38
H -0.07 1.45 -0.94
H 1.29 -0.93 -1.35
H 0.93 0.18 -2.52
H -2.62 -1.59 -0.67
H -0.32 0.61 2.67
H -0.52 1.92 1.41
H 1.82 1.48 0.59
H 2.03 0.19 1.86

Bond lengths, start to saddle to product (Å; atoms in order): S6-H13 1.34, 1.86, 3.07; N1-H13 3.25, 1.15, 1.01


COC1=CCOC1=N → C/[NH+]=C1/OCC=C1[O-] ([1,4] shift of a group)

15
reactant, positions in Å
C 0.90 -2.24 0.25
O -0.29 -1.53 0.60
C -0.41 -0.26 0.18
C -1.55 0.34 -0.15
C -1.27 1.77 -0.46
O 0.15 1.91 -0.31
C 0.69 0.73 0.10
N 1.91 0.55 0.37
H 0.72 -3.26 0.56
H 1.07 -2.20 -0.82
H 1.76 -1.82 0.77
H -2.53 -0.10 -0.18
H -1.53 2.05 -1.49
H -1.76 2.47 0.22
H 2.42 1.42 0.25

15
transition state, 61.6 kcal/mol above the reactant
C 1.65 -1.90 0.52
O -0.37 -1.60 0.16
C -0.70 -0.39 -0.06
C -1.84 0.30 -0.33
C -1.51 1.75 -0.49
O -0.07 1.84 -0.28
C 0.38 0.61 -0.04
N 1.56 0.22 0.19
H 1.11 -2.54 1.20
H 1.73 -2.27 -0.49
H 2.57 -1.52 0.93
H -2.84 -0.09 -0.42
H -1.71 2.15 -1.48
H -1.97 2.40 0.26
H 2.31 0.89 0.22

15
product, 4.1 kcal/mol relative to the reactant
C 2.07 -1.29 0.27
O -0.79 -1.89 0.33
C -0.93 -0.66 0.10
C -2.02 0.18 -0.09
C -1.59 1.57 -0.34
O -0.13 1.52 -0.29
C 0.21 0.28 -0.05
N 1.49 0.02 0.03
H 1.25 -2.00 0.38
H 2.70 -1.57 -0.57
H 2.67 -1.27 1.18
H -3.05 -0.12 -0.07
H -1.84 1.97 -1.32
H -1.89 2.29 0.43
H 2.11 0.81 -0.10

Changing bonds at start, saddle and product (Å; atoms numbered as listed): C1-O2 1.43, 2.08, 2.92; C1-N8 2.97, 2.15, 1.46


C/N=C(C=N)/N=C(/C)O → CN/C(C=N)=N\C(C)=O ([1,5] hydrogen shift)

18
reactant, positions in Å
C -1.87 0.87 -1.57
N -1.12 0.30 -0.46
C 0.17 0.26 -0.43
C 1.11 0.76 -1.48
N 0.74 0.99 -2.68
N 0.88 -0.27 0.64
C 0.24 -0.78 1.65
C 0.98 -1.37 2.79
O -1.07 -0.83 1.77
H -1.85 0.20 -2.42
H -1.46 1.83 -1.90
H -2.89 1.01 -1.24
H 2.13 0.87 -1.12
H 1.54 1.30 -3.22
H 0.74 -2.43 2.87
H 2.05 -1.24 2.65
H 0.66 -0.89 3.72
H -1.43 -0.40 0.92

18
transition state, 1.0 kcal/mol above the reactant
C -1.88 0.83 -1.51
N -1.07 0.29 -0.44
C 0.23 0.26 -0.41
C 1.13 0.77 -1.48
N 0.73 1.00 -2.66
N 0.93 -0.26 0.64
C 0.23 -0.77 1.64
C 0.95 -1.37 2.80
O -1.06 -0.79 1.69
H -1.89 0.17 -2.37
H -1.50 1.80 -1.85
H -2.89 0.95 -1.13
H 2.16 0.88 -1.14
H 1.51 1.32 -3.24
H 0.70 -2.43 2.87
H 2.02 -1.25 2.68
H 0.62 -0.89 3.72
H -1.37 -0.29 0.71

18
product, -6.9 kcal/mol relative to the reactant
C -1.89 0.86 -1.56
N -1.11 0.30 -0.48
C 0.21 0.23 -0.36
C 1.12 0.72 -1.43
N 0.74 0.96 -2.62
N 0.87 -0.27 0.67
C 0.17 -0.80 1.73
C 1.03 -1.37 2.83
O -1.06 -0.84 1.84
H -1.89 0.21 -2.44
H -1.51 1.83 -1.87
H -2.91 0.97 -1.20
H 2.15 0.80 -1.08
H 1.53 1.25 -3.18
H 0.83 -2.43 2.91
H 2.09 -1.20 2.63
H 0.75 -0.91 3.78
H -1.58 -0.10 0.33

Bond lengths, start to saddle to product (Å; atoms in order): O9-H18 1.02, 1.15, 1.76; N2-H18 1.58, 1.31, 1.02